Addition: 10 computed examples (gas phase, electronic energies; relative to separate molecules; closed-shell steps only)

barrier, reaction energy in kJ/mol
C/C(Br)=C\F.S=C1NS1>>C=C(Br)[C@@H](F)[C@@]1(S)NS1  95 ± 3  -91 ± 3
CC1(Cl)CC=N1.S=NC1CSC1>>CC1(Cl)CCN1SN=C1CSC1  43 ± 9  -171 ± 9
C#CC(C)N1OS1.NC1=NOC(Cl)=N1>>CC(=C=CC1(Cl)NC(N)=NO1)N1OS1  170 ± 4  -28 ± 4
C=NC(=O)Cl.CC(O)C(Cl)Cl>>CC(O)C(Cl)(Cl)C/N=C(\O)Cl  217 ± 3  -56 ± 3
FC1C=CO1.N/C=C(\F)CO>>OC/C(F)=C/N[C@@H]1C[C@@H](F)O1  174 ± 3  -150 ± 3
C=CC(=N)C=C.CCCOC=N>>C=C/C(N)=C/CCCCOC=N  209 ± 9  -96 ± 4
C1=CPOC1.CCOCNS>>CCOCN(S)C1CCOP1  252 ± 3  -82 ± 3
NNSCS.O=CC1=[PH]2N=C12>>NN(SCS)C(O)C1=C2N=[PH]21  147 ± 3  -31 ± 3
CC(=O)N=S.N/C=C/SC=O>>CC(O)(N=S)N/C=C/SC=O  154 ± 9  -43 ± 9
CC/C=C/N=N.COC1CP1F>>CC[C@@H](/C=N\N)[C@]1(OC)CP1F  158 ± 4  -110 ± 4